Easiest reactions found, calculated (gas phase, electronic energies; products apart, ions in contact; ±2 kJ/mol)

From NC(Br)C1(S)CNC1
* [Br-].[NH2+]=CC1(S)CNC1, barrier 98 kJ/mol; reaction energy +66 kJ/mol  (dissociation)
* N[C@H]1CNC[C@]1(S)Br, barrier 196 kJ/mol; reaction energy -59 kJ/mol
* CNCC(=S)C(N)Br, barrier 279 kJ/mol; reaction energy -22 kJ/mol
* NC(Br)C1=CNC1.S, barrier 299 kJ/mol; reaction energy +100 kJ/mol  (loss of hydrogen sulfide)
* NC(Br)=C1CNC1.S, barrier 329 kJ/mol; reaction energy +111 kJ/mol  (loss of hydrogen sulfide)

---

From CC#CCNC(=O)CCC#N
* CC#CC/N=C(/O)CCC#N, barrier 209 kJ/mol; reaction energy +61 kJ/mol  ([1,3] hydrogen shift)
* C=C=C(C)OC(=N)CCC#N, barrier 223 kJ/mol; reaction energy +85 kJ/mol  ([3,3] sigmatropic shift)
* CC#CC/N=C(\[O-])CCC#[NH+], barrier 335 kJ/mol; reaction energy +285 kJ/mol  ([1,6] hydrogen shift)
* CC#CCN=C=O.CCC#N, barrier 369 kJ/mol; reaction energy +77 kJ/mol